Calculated reaction energies (gas phase, no zero-point energy; reactants and products apart; ±0.6 kcal/mol)

C1NC[CH2:2]C1=[O:1].CC(CF)=[C:3]=[S:4]>>C/C(CF)=[C:3](\[O:1]C1=[CH:2]CNC1)[SH:4]
broken C2–H5; formed O1–C3, H5–S4
energy change -4.0 kcal/mol

C1C[C:2](=[O:1])CN1.FCC([CH3:3])=[C:4]=S>>FCC(=[CH2:3])[C:4](=S)[C:2]1([OH:1])CCNC1
broken C3–H5; formed O1–H5, C2–C4
energy change -12.8 kcal/mol

C[C:3](CF)=[C:4]=S.O=[C:1]1CNC[CH2:2]1>>C[C:3]1(CF)[C:1](=O)CNC[CH2:2][C:4]1=S
broken C1–C2; formed C1–C3, C2–C4
energy change -29.1 kcal/mol

C[C:3](C(Br)C(=[CH2:1])[NH2:2])=[O:4]>>C[C@:3]1([OH:4])[C@@H](Br)C(=[NH:2])[CH2:1]1
broken N2–H5; formed C1–C3, O4–H5
energy change 12.1 kcal/mol

BrC(C(=[CH2:1])[NH2:2])C([CH3:3])=[O:4]>>BrC(C([CH3:1])=[NH:2])C(=[CH2:3])[OH:4]
broken N2–H5, C3–H6; formed C1–H6, O4–H5
energy change 5.2 kcal/mol

CC(=O)C(Br)C(=[CH2:1])[NH2:2]>>CC(=O)C(Br)C([CH3:1])=[NH:2]
broken N2–H3; formed C1–H3
energy change -2.2 kcal/mol

C=C(N)[CH:1](Br)C(C)=[O:2]>>C=C(N)/[C:1](Br)=C(\C)[OH:2]
broken C1–H3; formed O2–H3
energy change 6.5 kcal/mol

C=C(N)C(Br)C([CH3:1])=[O:2]>>C=C(N)C(Br)C(=[CH2:1])[OH:2]
broken C1–H3; formed O2–H3
energy change 11.0 kcal/mol

C[C:3](C(Br)C(=[CH2:1])[NH2:2])=[O:4]>>C[C@@H:3]1[C@H](Br)C(=[NH:2])[CH2:1][O:4]1
broken N2–H5; formed C1–O4, C3–H5
energy change 5.0 kcal/mol

CC1=C(C)[CH2:3]N=C[CH:1]1[SH:2]>>Cc1c(C)[cH:3]nc[cH:1]1.[SH2:2]
broken C1–S2, C3–H4; formed S2–H4
energy change -13.1 kcal/mol

C[C:1]1=[C:2](C)C([SH:3])C=NC1>>C[C@@H:1]1CN=C[C@@H]2[C@@:2]1(C)[S:3]2
broken S3–H4; formed C1–H4, C2–S3
energy change -1.2 kcal/mol

CC1=C(C)C([SH:1])[CH:2]=[N:3]C1>>CC1=C(C)[C@@H]2[S:1][C@@H:2]2[NH:3]C1
broken S1–H4; formed S1–C2, N3–H4
energy change 1.7 kcal/mol

CC1=[C:1](C)C[N:4]=[CH:3][CH:2]1S>>CC1=[C:2](S)[CH2:3][N:4]2C[C:1]12C
broken C2–H5; formed C1–N4, C3–H5
energy change 15.0 kcal/mol